Calculated start, saddle point and product (electronic energies, gas phase; from a machine-learned potential, ±2 kJ/mol)

C=NOC(CC)OC → C/C=C\OC.CN=O

Start (Å)
C 2.066 2.011 -1.031
N 1.747 1.096 -0.206
O 0.380 0.853 -0.239
C 0.089 -0.291 0.587
C 0.278 -1.577 -0.184
C -0.637 -1.688 -1.394
O -1.232 -0.182 0.974
C -1.455 0.866 1.903
H 1.336 2.498 -1.669
H 3.110 2.283 -1.063
H 0.764 -0.234 1.446
H 1.325 -1.622 -0.487
H 0.104 -2.402 0.508
H -1.681 -1.636 -1.093
H -0.474 -2.632 -1.910
H -0.448 -0.879 -2.097
H -0.830 0.731 2.789
H -1.240 1.838 1.459
H -2.501 0.816 2.186

Saddle point (Å), 247 kJ/mol above the start
C 1.962 0.789 -1.056
N 2.182 1.114 0.239
O 1.103 1.403 0.851
C -0.197 -0.406 0.852
C 0.349 -1.196 -0.156
C -0.484 -1.533 -1.370
O -1.354 0.206 0.637
C -1.729 1.146 1.647
H 1.090 1.210 -1.555
H 2.849 0.591 -1.642
H 0.184 -0.413 1.864
H 1.297 -0.370 -0.670
H 1.031 -1.957 0.208
H -1.291 -2.222 -1.118
H 0.132 -1.994 -2.139
H -0.936 -0.635 -1.783
H -1.737 0.660 2.624
H -1.028 1.975 1.647
H -2.727 1.482 1.395

Product (Å), 126 kJ/mol from the start
C 1.274 1.393 -1.431
N 1.773 1.776 -0.099
O 1.132 2.659 0.420
C -0.034 -0.798 1.032
C 0.234 -1.875 0.292
C -0.388 -2.172 -1.036
O -0.884 0.178 0.610
C -1.338 1.030 1.652
H 0.394 1.971 -1.700
H 2.096 1.549 -2.129
H 0.441 -0.626 1.991
H 1.058 0.328 -1.387
H 0.959 -2.569 0.694
H -0.867 -3.151 -1.029
H 0.361 -2.189 -1.829
H -1.137 -1.426 -1.289
H -1.958 0.476 2.358
H -0.495 1.481 2.177
H -1.925 1.811 1.182

Changing bonds at start, saddle and product (Å; atoms numbered as listed): O3–C4 1.44, 2.23, 3.70; C5–H12 1.09, 1.36, 2.89; C1–H12 3.75, 1.39, 1.09